[R]C(C)Br with bromide (loss of hydrogen bromide): calculated barriers against R (electronic energies, gas phase; relative to the pair in contact; products in contact; lowest routes found; from a machine-learned potential)

R = 2-oxopropyl: CC(=O)CC(C)Br.[Br-] → Br.C=CCC(C)=O.[Br-]

barrier, reaction energy (kcal/mol)
R = 2-furyl, 28.5 ± 0.6, +16.6 ± 0.6
R = dihydroxyboryl, 30.7 ± 0.5, +10.2 ± 0.5
R = acetyl, 31.0 ± 0.5, +19.9 ± 0.5
R = H, 31.6 ± 0.3, +25.6 ± 0.3
R = 2-oxopropyl, 34.0 ± 0.6, +23.6 ± 0.6